Easiest reactions found, calculated (electronic energies, gas phase; products apart; closed-shell steps only; from a machine-learned potential)

Reactions of CC(C)=C=C/C=C\N

| product | barrier (kcal/mol) | reaction energy (kcal/mol) | kind |
|---|---|---|---|
| CC(C)=C/C=C\C=N | 23 ± 1 | -14 ± 1 | [1,5] hydrogen shift |


Reactions of COC(CSC)C(C)C

| product | barrier (kcal/mol) | reaction energy (kcal/mol) | kind |
|---|---|---|---|
| C=O.CSCCC(C)C | 90 ± 2 | 11 ± 1 | loss of formaldehyde |
| COC(CC(C)C)SC | 90 ± 1 | -2 ± 1 |  |
| COC=C(C)C.CSC | 104 ± 1 | 21 ± 1 |  |


Reactions of CN=C=C=NN(C)S

| product | barrier (kcal/mol) | reaction energy (kcal/mol) | kind |
|---|---|---|---|
| CN=C=C/N=[N+](/C)[S-] | 5 ± 1 | -25 ± 1 | [1,4] hydrogen shift |
| C/N=C/C#N.CN=S | 19 ± 1 | -24 ± 2 |  |


Reactions of CCN([SiH3])CN(S)CF

| product | barrier (kcal/mol) | reaction energy (kcal/mol) | kind |
|---|---|---|---|
| C=NCC.FCN([SiH3])S | 48 ± 1 | 15 ± 1 |  |


Reactions of C[C@]1(N)S[C@@]1(C)ON

| product | barrier (kcal/mol) | reaction energy (kcal/mol) | kind |
|---|---|---|---|
| C=C(N)C(C)(S)ON | 37 ± 1 | 5 ± 1 |  |
| C=C(ON)C(C)(N)S | 53 ± 1 | 9 ± 1 |  |


Reactions of CN(C[SiH3])OC(C)(C)F

| product | barrier (kcal/mol) | reaction energy (kcal/mol) | kind |
|---|---|---|---|
| CN([SiH3])COC(C)(C)F | 39 ± 1 | -44 ± 1 |  |
| C/N=C/[SiH3].CC(C)(O)F | 52 ± 1 | -18 ± 1 |  |
| C=NC[SiH3].CC(C)(O)F | 53 ± 1 | -18 ± 1 |  |
| C[NH+](C[SiH2-])OC(C)(C)F | 61 ± 1 | 47 ± 1 | [1,3] hydrogen shift |
| C=C(C)F.CN(O)C[SiH3] | 73 ± 1 | 28 ± 1 |  |